Calculated reaction energies (gas phase, no zero-point energy; products apart; closed-shell steps only; machine-learned potential, ±0.5 kcal/mol)

C=CC1C=CCCC1
  C=C.C=C/C=C/C=C   ΔE 38 kcal/mol
  C=CCC(C=C)C=C   ΔE 23 kcal/mol
  C1=C[C@@H]2CCC[C@H]1C2   ΔE -7 kcal/mol